Computed reactions, easiest found (electronic energies, gas phase; reactants and products apart; ±0.03 eV)

product, barrier, reaction energy (eV)

Start: C#[N+][O-].CN(C)/C=C/C(F)F
CN(C)[C@@H]1ON=C[C@H]1C(F)F	0.38	-1.92  ([3+2] cycloaddition)
C[N+](C)(/C=N\[O-])/C=C/C(F)F	0.87	0.57  (addition)
[CH]N1O[C@@H](N(C)C)[C@@H]1C(F)F	2.03	0.61  ([2+2] cycloaddition)
C#N.CN(C)[C@@H]1O[C@H]1C(F)F	2.14	-1.44